Computed reactions, easiest found (gas phase, electronic energies; reactants and products apart; ±0.5 kcal/mol)

reactant: CC(C)(S)OC=S
product: CC(C)=S.O=CS
barrier: 23 kcal/mol
reaction energy: 9 kcal/mol

reactant: CC(C)(S)OC=S
product: C=C(C)S.O=CS
barrier: 35 kcal/mol
reaction energy: 13 kcal/mol

reactant: CC(C)(S)OC=S
product: CC(C)(S)SC=O
barrier: 41 kcal/mol
reaction energy: -10 kcal/mol

reactant: CC(C)(S)OC=S
product: CC(C)=S.OC=S
barrier: 47 kcal/mol
reaction energy: 10 kcal/mol

reactant: CC(C)(S)OC=S
product: CC1(C)OC(S)S1
barrier: 48 kcal/mol
reaction energy: 6 kcal/mol

---

reactant: CC(=O)SN.CCOON=O
product: CCOOC(C)=O.NSN=O
barrier: 29 kcal/mol
reaction energy: -13 kcal/mol